Ring closure (ring of 5), calculated barrier and reaction energy (gas phase, electronic energies; closed-shell steps only; machine-learned potential, ±0.03 eV)

barrier, reaction energy in eV
C=CN(C)C#CCCF → C[N+]1=CCC(CCF)=[C-]1: 1.67, 0.32
C=NC1=CC([SiH2]C)=CC1 → C[SiH2]C1=CC2=NCC1C2: 3.45, 2.60
C=C(O)N(C)C#CO → C[N+]1=C(O)CC(O)=[C-]1: 1.15, -0.30
C=C=C(Br)NN=C → C=C1CN=[NH+][C-]1Br: 0.73, -0.80